Computed reactant, transition state and product (gas phase, electronic energies; ±1.4 kcal/mol)

C/N=C(/CN)SSC#CO → C/N=C(\S)CN.O=C=C=S

18
reactant, positions in Å
C 2.38 -2.00 0.76
N 1.62 -0.86 1.27
C 1.03 -0.09 0.45
C 0.20 1.05 1.00
N -1.18 0.58 1.15
S 1.09 -0.42 -1.31
S 0.42 1.27 -2.25
C -1.24 1.06 -2.36
C -2.44 0.94 -2.41
O -3.74 0.79 -2.52
H 1.71 -2.73 0.31
H 3.10 -1.69 0.01
H 2.90 -2.46 1.59
H 0.68 1.35 1.93
H 0.21 1.89 0.31
H -1.20 -0.15 1.84
H -1.75 1.34 1.51
H -4.16 1.07 -1.70

18
transition state, 37.9 kcal/mol above the reactant
C 2.32 -1.58 0.72
N 1.31 -0.66 1.22
C 0.42 -0.17 0.48
C -0.67 0.73 1.00
N -1.92 -0.01 0.93
S 0.27 -0.55 -1.31
S 1.09 1.23 -2.15
C -0.26 2.28 -2.37
C -1.34 1.65 -2.26
O -2.17 0.78 -1.95
H 1.95 -2.60 0.84
H 2.57 -1.41 -0.33
H 3.21 -1.47 1.33
H -0.38 1.04 2.01
H -0.73 1.62 0.37
H -2.09 -0.53 1.77
H -2.71 0.61 0.77
H -1.24 -0.04 -1.51

18
product, 9.1 kcal/mol relative to the reactant
C 2.60 -1.56 1.18
N 1.53 -0.61 1.47
C 0.62 -0.45 0.60
C -0.43 0.60 0.84
N -1.73 0.25 0.28
S 0.57 -1.34 -0.94
S 0.39 1.51 -2.79
C -1.02 1.99 -2.23
C -2.34 1.92 -2.29
O -3.47 2.09 -2.05
H 2.20 -2.52 0.83
H 3.26 -1.16 0.40
H 3.18 -1.72 2.08
H -0.43 0.79 1.92
H -0.10 1.52 0.35
H -2.15 -0.51 0.80
H -2.37 1.04 0.37
H -0.67 -0.89 -1.23

Bond lengths, start to saddle to product (Å; atoms in order): S6-S7 2.05, 2.14, 3.40; O10-H18 0.96, 1.32, 4.18; S6-H18 5.47, 1.61, 1.34